Isomers by computed energy, kcal/mol (gas phase, no zero-point energy; best shapes found; ±0.6 kcal/mol)

CC(=O)/C(S)=C(\O)CO < C[C@]1(O)OC[C@H](O)C1=S < CC(=O)C(=S)C(O)CO < CC(=O)[C@]1(S)OC[C@H]1O < C/C(O)=C1\SOCC1O < C[C@]1(O)O[C@@H](CO)C1=S < C/C(O)=C1/SOCC1O
0.0, 9.6, 11.9, 21.8, 22.0, 23.2, 23.5

---

C=C1C=CC=N1 < C=C/C=C\C#N < C=C=CCC#N < C=C=CC=C=N < [C-]#[N+]CC=C=C < C=C=CC1C=N1 < C#CCN1C=C1
0.0, 0.2, 17.5, 40.3, 40.4, 59.2, 101.7

---

C=COC1=CCC=NC1 < C=C1O[C@H](C)N2C=C[C@H]12 < C=COC(=C)C1CC=N1 < C=CO[C@H]1CN2C=C[C@H]12
0.0, 14.8, 25.9, 48.3

---

CCNC(=S)CCN < CC/N=C(/S)CCN < CCN/C(S)=C/CN < CCN/C([S-])=C/C[NH3+]
0.0, 16.5, 21.9, 27.3

---

C=C1NCON=C1C < C=NC(=C)/C(C)=N/O < C=NC(=C)C(C)N=O < CC(N=O)C1=NCC1
0.0, 11.7, 30.0, 31.8

---

C=C/C(C)=C\[SiH2]C < C[SiH2]C1CC=C1C < C=C=CCC[SiH2]C
0.0, 9.3, 17.1